Calculated reactions, lowest barriers found (gas phase, electronic energies; products apart; machine-learned potential)

Start: C=CC(Cl)(C=O)CCC
- C/C=C(\Cl)CCC.[C-]#[O+]: barrier 2.12 ± 0.03 eV; ΔE -0.20 ± 0.03 eV  (loss of carbon monoxide)
- C=C/C(C=O)=C/CC.Cl: barrier 2.25 ± 0.03 eV; ΔE 0.60 ± 0.03 eV  (loss of hydrogen chloride)
- C/C=C(/Cl)C=O.C=CC: barrier 2.46 ± 0.03 eV; ΔE 0.99 ± 0.03 eV  (loss of propene)
- C=C/C(Cl)=C\O.C=CC: barrier 2.49 ± 0.03 eV; ΔE 1.32 ± 0.03 eV  (loss of propene)
- C=C=C(C=O)CCC.Cl: barrier 2.83 ± 0.03 eV; ΔE 0.99 ± 0.03 eV  (loss of hydrogen chloride)
- C[C@@H]1C[C@](Cl)(C=O)[C@@H]1C: barrier 2.94 ± 0.09 eV; ΔE -0.04 ± 0.03 eV
- C=C[C@@]1(Cl)CCC[C@H]1O: barrier 3.37 ± 0.03 eV; ΔE -0.40 ± 0.03 eV
- O=CC1(Cl)CCCCC1: barrier 4.16 ± 0.03 eV; ΔE -1.02 ± 0.03 eV
- C[C@@H]1CC[C@@](Cl)(C=O)C1: barrier 4.41 ± 0.03 eV; ΔE -0.81 ± 0.03 eV